Lowest calculated barriers found (gas phase, electronic energies; reactants and products apart; closed-shell steps only)

reaction, reaction energy, barrier (kcal/mol)
CO[C@@]1(NN)OC[C@@H]1O -> CO/C(=[NH+]/[NH-])C(O)CO | 15 ± 1 | 34 ± 1
CO[C@@]1(NN)OC[C@@H]1O -> CO/C(=[NH+]/N)C([O-])CO | 21 ± 1 | 39 ± 1
CO[C@@]1(NN)OC[C@@H]1O -> C=O.CO/C(=C/O)NN | 23 ± 1 | 39 ± 1
CO[C@@]1(NN)OC[C@@H]1O -> C=CO.COC(=O)NN | -17 ± 1 | 56 ± 1
CO[C@@]1(NN)OC[C@@H]1O -> CO.N/N=C1/OCC1O | 17 ± 1 | 63 ± 1
CO[C@@]1(NN)OC[C@@H]1O -> COC1(NN)C=CO1.O | 21 ± 1 | 81 ± 1
CO[C@@]1(NN)OC[C@@H]1O -> COC(C=O)(NN)OC | 5 ± 1 | 89 ± 1
C[SiH](C=O)N(N)CO -> C[Si@@H]1[C@H](O)OCN1N | -2 ± 1 | 43 ± 1
C[SiH](C=O)N(N)CO -> C=O.C[SiH](C=O)NN | 22 ± 1 | 47 ± 1
C[SiH](C=O)N(N)CO -> C[SiH](C=O)/N=C\O.N | -25 ± 1 | 73 ± 2
CC(C)(C)N(N)/C(Br)=C/Cl -> CC(C)(C)[N+](=N)[C-](Br)CCl | 16 ± 1 | 45 ± 1
CC(C)(C)N(N)/C(Br)=C/Cl -> C=C(C)C.N/N=C(\Br)CCl | 5 ± 1 | 48 ± 1
CC(C)(C)N(N)/C(Br)=C/Cl -> CC(C)(C)[NH+](N)/C(Br)=[C-]/Cl | 48 ± 1 | 62 ± 1
CC(C)(C)N(N)/C(Br)=C/Cl -> C=C(C)C.NN/C(Br)=C/Cl | 22 ± 1 | 69 ± 1
C[C@@H]1CC[C@@](C)(N)SCS1 -> CC(=N)CCC(C)SCS | 10 ± 1 | 42 ± 1
C[C@@H]1CC[C@@](C)(N)SCS1 -> C=[S+][C@](C)(N)CC[C@@H](C)[S-] | 64 ± 2 | 72 ± 2
C[C@@H]1CC[C@@](C)(N)SCS1 -> C.CC1CCC(=N)SCS1 | 12 ± 1 | 84 ± 2
CCC#CN(O)[SiH](C)C#N -> CCC(O)=C=N[SiH](C)C#N | -46 ± 1 | 40 ± 2
CCC#CN(O)[SiH](C)C#N -> CCC(=C=NO)N=C=[SiH]C | 57 ± 1 | 65 ± 1
CO/C(F)=C(\F)CC(C)C -> C=C(F)C(F)OC.C=CC | 20 ± 1 | 61 ± 1
CO/C(F)=C(\F)CC(C)C -> CC(C)CC(C)(F)C(=O)F | -39 ± 1 | 69 ± 1
CO/C(F)=C(\F)CC(C)C -> COC(F)=C=CC(C)C.F | 24 ± 1 | 77 ± 1
CO/C(F)=C(\F)CC(C)C -> C=[O+][C-](F)C(F)CC(C)C | 45 ± 1 | 79 ± 2
C[SiH2]C(O)C(N)=O -> C[SiH2]C(O)C(=N)O | 13 ± 1 | 48 ± 1
C[SiH2]C(O)C(N)=O -> C[SiH2][C@@H]1O[C@]1(N)O | 33 ± 1 | 49 ± 1
C[SiH2]C(O)C(N)=O -> C[SiH2]C=O.N.[C-]#[O+] | 37 ± 1 | 61 ± 1
C[SiH2]C(O)C(N)=O -> C[Si@@H]1O[C@@H]1C(N)=O.[H][H] | 19 ± 1 | 63 ± 1
C[SiH2]C(O)C(N)=O -> C/[SiH]=C/C(N)=O.O | 24 ± 1 | 81 ± 1
CC1OC(=O)P1.OCB1CC1 -> CC(OC=O)POCB1CC1 | -22 ± 1 | 46 ± 1